Isomers, calculated energies in kcal/mol (electronic energies, gas phase; best shapes found; from a machine-learned potential, ±0.6 kcal/mol)

| isomer | energy |
|---|---|
| C=C/C(CO)=C(\C)F | 0 |
| C=C[C@H]1CO[C@@]1(C)F | 1 |
| C=C(F)OC/C=C/C | 6 |

---

| isomer | energy |
|---|---|
| C=C(CC)[C@@H](C)[C@@H](F)C=C=O | 0 |
| CC[C@]12CC(=O)[C@H]1[C@H](F)[C@@H]2C | 2 |
| CC[C@]1(CC=O)C=C(F)[C@@H]1C | 7 |
| CC[C@]12[C@H]([C@H](F)[C@@H]1C)[C@H]2C=O | 8 |

---

| isomer | energy |
|---|---|
| CO/C(F)=C/C=N | 0 |
| COC1(F)C=NC1 | 15 |
| CO[C@@]1(F)[C@H]2N[C@H]21 | 45 |
| [CH]N/C=C(/F)OC | 51 |
| CO[C@]12N[C@H]1[C@@H]2F | 54 |

---

| isomer | energy |
|---|---|
| CC[C@H]1CS[C@@H](F)CO1 | 0 |
| C=C(F)SCC(O)CC | 13 |
| CC/C=C/SC(F)CO | 13 |
| C/C=C/CSC(F)CO | 13 |
| CCC(C=S)OCCF | 22 |
| CCC(CF)OCC=S | 23 |

---

| isomer | energy |
|---|---|
| CCCN1BC/C1=C\O | 0 |
| CCC1BCC(CO)=N1 | 9 |
| CCC1=[NH+]/C(=C/O)C[BH2-]1 | 12 |
| BCC(=C\O)/N=C/CC | 29 |
| BC/C(=C\O)N/C=C\C | 33 |

---

| isomer | energy |
|---|---|
| O=C1NC(Br)C1=O | 0 |
| N=CC(=O)C(=O)Br | 5 |
| N=C=C(O)C(=O)Br | 14 |